Isomers, calculated energies in kcal/mol (gas phase, electronic energies; best shapes found; from a machine-learned potential)

| isomer | energy |
|---|---|
| CP1CCSC(CCl)C1 | 0.0 |
| CP(C/C=C\Cl)CCS | 19.6 ± 0.6 |
| CP(/C=C/CCl)CCS | 21.1 ± 0.6 |
| CP(/C=C\CCl)CCS | 21.1 ± 0.6 |
| C=CP(C)CC(S)CCl | 21.4 ± 0.6 |

| isomer | energy |
|---|---|
| CC1COC=[O+]1 | 0.0 |
| CC1=[O+]COC1 | 13.4 ± 0.2 |
| CC1C=[O+]CO1 | 24.0 ± 0.2 |
| C[C-]1C[OH+]C=[O+]1 | 85.8 ± 0.3 |